Calculated relative energies of isomers, kJ/mol (gas phase, no zero-point energy; best shapes found; machine-learned potential, ±3 kJ/mol)

C=C1CCPC=N1 < C=C/C(C)=N\C=P < C=CC(=C)/N=C\P
0, 69, 92

NC(=O)COCCCO < NC(O)(/C=C\CO)CO < N[C@@]1(O)CO[C@@H]1CCO
0, 76, 102

NCCC1CCC(=O)O1 < NC/C=C/CCC(=O)O < NC[C@@H]1C(=O)CC[C@@H]1O < O=C(O)CCCC1CN1 < NC[C@@H]1C=CC[C@@H](O)O1 < C=CC(CN)OC(=C)O
0, 40, 45, 80, 99, 183

C=C(C#CC(=O)F)C(C)=S < C/C(C#CC(=O)F)=C1\CS1 < C=C(C(C)=S)C(F)=C=C=O < CC(=S)C(=C=C=C=O)CF < C=C(C(C)=S)C1=C(F)C1=O < CC(=S)C1=C=C=C(F)OC1 < CC(=S)C1=CC1=C=C(O)F
0, 26, 46, 63, 97, 227, 233